Computed reactions and their energies (electronic energies, gas phase; reactants and products apart; closed-shell steps only)

Reactions of C=CO.CC(=O)O
- CC(=O)OC(C)O: ΔE = -23.2 ± 0.3 kcal/mol  (addition)
- CC(O)(O)CC=O: ΔE = -8.6 ± 0.3 kcal/mol  (addition)
- C=COC(C)(O)O: ΔE = 3.9 ± 0.3 kcal/mol  (addition)
- C=COC(C)=O.O: ΔE = 1.0 ± 0.3 kcal/mol
- CC(=O)OCCO: ΔE = -11.8 ± 0.3 kcal/mol  (addition)
- C=C(O)OC(C)O: ΔE = 5.7 ± 0.3 kcal/mol  (addition)
- CC(=O)CC(O)O: ΔE = -12.0 ± 0.3 kcal/mol
- C=C(O)OCCO: ΔE = 14.5 ± 0.3 kcal/mol  (addition)
- CC(O)OCC=O: ΔE = 6.3 ± 0.3 kcal/mol  (addition)


Reactions of CC(=O)C/C=C/O.N
- CC(N)(O)C/C=C/O: ΔE = -8.0 ± 0.6 kcal/mol  (addition)


Reactions of CC(=O)N/C=C\O.N
- CC(=O)NCC(N)O: ΔE = -16.8 ± 0.6 kcal/mol  (addition)
- CC(=O)NC(N)CO: ΔE = -12.3 ± 0.6 kcal/mol  (addition)


Reactions of C#CC/C=C/O.N
- C=C1C[C@@H]1[C@H](N)O: ΔE = -14.5 ± 0.5 kcal/mol
- C=C(N)C/C=C/O: ΔE = -33.8 ± 0.5 kcal/mol  (addition)


Reactions of CC(=O)O/C=C/O.N
- CC(=O)OCC=O.N: ΔE = -10.1 ± 0.6 kcal/mol
- CC(N)=O.O/C=C/O: ΔE = 2.0 ± 0.6 kcal/mol
- CC(N)(O)O/C=C/O: ΔE = 2.6 ± 0.6 kcal/mol  (addition)


Reactions of CC#C/C=C\O.N
- CC=C=CC(N)O: ΔE = -9.3 ± 0.5 kcal/mol  (addition)
- CC#CCC(N)O: ΔE = -14.4 ± 0.5 kcal/mol  (addition)
- CC(N)=C=CCO: ΔE = -7.0 ± 0.5 kcal/mol  (addition)